Calculated reactions, lowest barriers found (gas phase, electronic energies; products apart, ions in contact; closed-shell steps only)

{"reactant": "O=NC#CC1(Cl)CS1", "reactions_kj_mol": [{"product": "C=[S+]C(Cl)=C=C=N[O-]", "barrier": 174, "reaction_energy": 104, "error": 9, "type": "ring opening"}, {"product": "O=NC#CC(=S)CCl", "barrier": 212, "reaction_energy": -18, "error": 2}, {"product": "O=NC(Cl)=C=C1CS1", "barrier": 234, "reaction_energy": -17, "error": 2, "type": "[1,3] shift of a group"}]}

* * *

{"reactant": "C=[N+](CCCO)C(C)=O", "reactions_kj_mol": [{"product": "C=CCO.C=NC(C)=[OH+]", "barrier": 260, "reaction_energy": 136, "error": 3}, {"product": "C=[N+]1C[C@@H](O)CO[C@H]1C", "barrier": 327, "reaction_energy": -3, "error": 3}, {"product": "C=[N+]1CC1(C)OCCO", "barrier": 419, "reaction_energy": 154, "error": 10}]}

* * *

{"reactant": "CCN([C@@H](N)F)[C@H]1NS1", "reactions_kj_mol": [{"product": "CCN(C=N)C1NS1.F", "barrier": 130, "reaction_energy": 33, "error": 3, "type": "loss of hydrogen fluoride"}, {"product": "CCN(C(=N)S)C(N)F", "barrier": 213, "reaction_energy": -96, "error": 9}, {"product": "C1=NS1.CCNC(N)F", "barrier": 225, "reaction_energy": 119, "error": 3}]}

* * *

{"reactant": "C=C[Si@@](C)(OC)[C@@](C)(N)OC", "reactions_kj_mol": [{"product": "C=C[Si](C)(OC)C(C)=O.CN", "barrier": 292, "reaction_energy": 38, "error": 3, "type": "loss of methylamine"}, {"product": "C.C=C[Si](C)(OC)C(=N)OC", "barrier": 330, "reaction_energy": 17, "error": 9, "type": "loss of methane"}, {"product": "C=C.C=[Si](OC)C(C)(N)OC", "barrier": 380, "reaction_energy": 248, "error": 3, "type": "loss of ethylene"}, {"product": "CO[C@]1(C)N[C@H](C)[Si@@]1(C)OC", "barrier": 383, "reaction_energy": 28, "error": 3}, {"product": "CO[Si@]1(C)[C@@H](C)CO[C@]1(C)N", "barrier": 404, "reaction_energy": -78, "error": 4}]}

* * *

{"reactant": "COC1=C2C=CC2CO1", "reactions_kj_mol": [{"product": "COC(=O)[C@@]12C=C[C@@H]1C2", "barrier": 118, "reaction_energy": -90, "error": 2, "type": "[1,3] shift of a group"}, {"product": "COC1=C=CC=CCO1", "barrier": 151, "reaction_energy": 2, "error": 2, "type": "ring opening"}, {"product": "C1=C2[C@@H](C1)CO[C@@]21CO1", "barrier": 329, "reaction_energy": 3, "error": 2}, {"product": "CO[C@@]12O[C@@H]1[C@H]1CC=C12", "barrier": 339, "reaction_energy": 169, "error": 2}, {"product": "COC1OCC2=CC=C21", "barrier": 348, "reaction_energy": 162, "error": 2, "type": "[1,5] hydrogen shift"}]}

* * *

{"reactant": "C=C(CCC)C1NC1=O", "reactions_kj_mol": [{"product": "CCCC1=CC(=N)OC1", "barrier": 118, "reaction_energy": -142, "error": 3, "type": "[3,3] sigmatropic shift"}, {"product": "C=C(C=N)CCC.[C-]#[O+]", "barrier": 145, "reaction_energy": -75, "error": 3, "type": "retro-[2+1] cycloaddition"}, {"product": "CCC/C(C)=C/N=C=O", "barrier": 166, "reaction_energy": -160, "error": 3}]}

* * *

{"reactant": "C[SiH2][C@@]1(O)CO[C@H]1C", "reactions_kj_mol": [{"product": "C=C(O)C(C)O[SiH2]C", "barrier": 242, "reaction_energy": -173, "error": 2}, {"product": "C=C(O)[SiH2]C.CC=O", "barrier": 261, "reaction_energy": 0, "error": 2, "type": "retro-[2+2] cycloaddition"}, {"product": "C/C=C(/O)[SiH2]C.C=O", "barrier": 267, "reaction_energy": 36, "error": 2, "type": "retro-[2+2] cycloaddition"}, {"product": "C[SiH2]C1=C(C)OC1.O", "barrier": 300, "reaction_energy": 23, "error": 2, "type": "loss of water"}, {"product": "C[SiH2]C1=COC1C.O", "barrier": 301, "reaction_energy": 33, "error": 2, "type": "loss of water"}]}

* * *

{"reactant": "NC1NCC(C#CF)=C=CO1", "reactions_kj_mol": [{"product": "NC1NCC(C#CF)=C1C=O", "barrier": 59, "reaction_energy": -176, "error": 3, "type": "[1,3] shift of a group"}, {"product": "C#CC(=C=CF)CNC(N)=O", "barrier": 216, "reaction_energy": -221, "error": 3}, {"product": "N[C@@H]1N[C@H]2C(=C=CF)C2=CO1", "barrier": 280, "reaction_energy": -16, "error": 3}]}

* * *

{"reactant": "CCC(O)/C(Cl)=C(/S)Cl", "reactions_kj_mol": [{"product": "CCC(O)C(Cl)=C=S.Cl", "barrier": 232, "reaction_energy": 82, "error": 3, "type": "loss of hydrogen chloride"}, {"product": "CC/C=C(/Cl)C(=S)Cl.O", "barrier": 254, "reaction_energy": 43, "error": 3, "type": "loss of water"}, {"product": "C=C.O/C=C(\\Cl)C(S)Cl", "barrier": 255, "reaction_energy": 104, "error": 3, "type": "loss of ethylene"}, {"product": "C/C=C/C(Cl)=C(/S)Cl.O", "barrier": 295, "reaction_energy": 36, "error": 3, "type": "loss of water"}, {"product": "CCC(O)=C=C(S)Cl.Cl", "barrier": 327, "reaction_energy": 113, "error": 3, "type": "loss of hydrogen chloride"}, {"product": "CCC=O.S/C(Cl)=C\\Cl", "barrier": 341, "reaction_energy": 66, "error": 3}, {"product": "CC.O=C/C(Cl)=C(/S)Cl", "barrier": 385, "reaction_energy": 59, "error": 3, "type": "loss of ethane"}]}

* * *

{"reactant": "CC(C)C(N)C(=O)CCF", "reactions_kj_mol": [{"product": "CC(C)[C@@H]1N[C@]1(O)CCF", "barrier": 249, "reaction_energy": 80, "error": 3}, {"product": "CC(C)C=N.CCF.[C-]#[O+]", "barrier": 339, "reaction_energy": 96, "error": 3}, {"product": "CCC.N=CC(=O)CCF", "barrier": 443, "reaction_energy": 89, "error": 3}]}

* * *

{"reactant": "CC1(N=O)CCC=C1F", "reactions_kj_mol": [{"product": "CC1=C(F)C=CC1.N=O", "barrier": 153, "reaction_energy": 100, "error": 9}, {"product": "C[C@@]12CC=C[C@]1(F)N2O", "barrier": 159, "reaction_energy": 27, "error": 3}, {"product": "CC1=CCC=C1F.N=O", "barrier": 178, "reaction_energy": 97, "error": 3}, {"product": "C=C1CCC=C1F.N=O", "barrier": 191, "reaction_energy": 109, "error": 3}]}

* * *

{"reactant": "C=C=C(C)C1CC[SiH2]1", "reactions_kj_mol": [{"product": "C=C1[SiH2]CCC=C1C", "barrier": 168, "reaction_energy": -145, "error": 2, "type": "[1,3] shift of a group"}]}